Calculated start, saddle point and product (electronic energies, gas phase; machine-learned potential, ±0.5 kcal/mol)

O=CCC(=O)CCl → C=C(O)CCl.[C-]#[O+] (loss of carbon monoxide)

12
reactant, positions in Å
O -2.291 -1.629 -0.069
C -1.480 -0.999 -0.698
C -0.056 -0.788 -0.231
C 0.282 0.687 -0.280
O 0.075 1.352 -1.269
C 0.855 1.321 0.969
Cl 2.341 0.465 1.449
H -1.734 -0.524 -1.659
H 0.608 -1.292 -0.938
H 0.083 -1.220 0.757
H 1.100 2.358 0.772
H 0.151 1.240 1.795

12
transition state, 41.9 kcal/mol above the reactant
O -2.283 -1.826 -0.170
C -1.630 -0.950 -0.514
C 0.437 -0.887 -0.377
C 0.312 0.494 -0.272
O -0.456 1.108 -1.095
C 0.727 1.308 0.927
Cl 1.818 0.471 2.051
H -1.421 0.214 -1.035
H 0.429 -1.310 -1.372
H 0.937 -1.456 0.391
H 1.230 2.205 0.581
H -0.161 1.601 1.482

12
product, 4.9 kcal/mol relative to the reactant
O -3.490 -1.979 -2.036
C -2.677 -1.245 -1.779
C 0.776 -0.879 0.057
C 0.366 0.376 0.231
O -0.720 0.935 -0.378
C 0.988 1.416 1.108
Cl 2.409 0.848 1.998
H -1.165 0.265 -0.907
H 0.252 -1.543 -0.614
H 1.643 -1.244 0.579
H 1.297 2.266 0.505
H 0.257 1.759 1.837

Bond lengths, start to saddle to product (Å; atoms in order): C2–C3 1.51, 2.07, 3.93; C2–H8 1.10, 1.29, 2.31; O5–H8 2.64, 1.32, 0.96